Calculated barriers (electronic energies, gas phase; closed-shell steps only; from a machine-learned potential, ±0.7 kcal/mol)

# CC/C(OC(C)=O)=C(/C)F
* CC(=O)O.CC=C=C(C)F, activation energy 64.8 kcal/mol  (loss of acetic acid)
* C=C(F)C(=O)CC.CC=O, activation energy 65.0 kcal/mol  (loss of acetaldehyde)
* C=C=O.CC/C(O)=C(/C)F, activation energy 72.6 kcal/mol  (loss of ketene)
* C=C(O)O/C(CC)=C(\C)F, activation energy 74.6 kcal/mol  ([1,3] hydrogen shift)
* C=C=C(CC)OC(C)=O.F, activation energy 76.8 kcal/mol  (loss of hydrogen fluoride)
* C/C(F)=C1/CCC(C)(O)O1, activation energy 86.5 kcal/mol


# CC1NN1C(=O)F
* C/C=[NH+]/N=C(/[O-])F, activation energy 36.6 kcal/mol  (ring opening)
* C[C@@H]1N2N1[C@]2(O)F, activation energy 65.7 kcal/mol
* C[C-]1N2[NH+]1C2(O)F, activation energy 80.1 kcal/mol


# O=C(O)C(=O)Cc1cccs1
* O=C1OC1(O)Cc1cccs1, activation energy 37.0 kcal/mol
* O=C(O)C1=C[C@H]2SC=C[C@H]2O1, activation energy 66.4 kcal/mol
* O=C=O.O=CCc1cccs1, activation energy 79.5 kcal/mol  (loss of carbon dioxide)


# C=C1OCC[C@]1(O)[C@@H](C)Cl
* C=CC1(O)CCOC1=C.Cl, activation energy 57.1 kcal/mol  (loss of hydrogen chloride)
* C=C1OCCC(C)C1=O.Cl, activation energy 59.3 kcal/mol  (loss of hydrogen chloride)
* CC1=[O+][CH-]C[C@]1(O)[C@@H](C)Cl, activation energy 82.8 kcal/mol  ([1,4] hydrogen shift)
* C=C1OCCC1=O.CCCl, activation energy 91.1 kcal/mol
* C=C(OCC)C(=O)C(C)Cl, activation energy 91.8 kcal/mol